[R]C=N with silane (addition): calculated barriers against R (electronic energies, gas phase; relative to separate molecules; lowest routes found; machine-learned potential)

R = vinyl: C=CC=N.[SiH4] → C=CCN[SiH3]

barrier, reaction energy (eV)
- silyl  1.87 ± 0.01  -1.71 ± 0.01
- methyl  1.96 ± 0.01  -1.53 ± 0.01
- benzyl  1.99 ± 0.03  -1.61 ± 0.03
- allyl  2.01 ± 0.02  -1.56 ± 0.02
- cyclopropyl  2.02 ± 0.02  -1.50 ± 0.02
- carboxymethyl  2.02 ± 0.02  -1.64 ± 0.02
- H  2.04 ± 0.01  -1.71 ± 0.01
- trifluoromethyl  2.05 ± 0.02  -1.89 ± 0.02
- methylsulfonyl  2.05 ± 0.02  -1.89 ± 0.02
- chloromethyl  2.05 ± 0.02  -1.67 ± 0.02
- oxiranyl  2.07 ± 0.02  -1.62 ± 0.02
- formyl  2.09 ± 0.02  -1.68 ± 0.02
- vinyl  2.10 ± 0.02  -1.43 ± 0.02
- methoxy  2.13 ± 0.02  -1.17 ± 0.02
- acetoxy  2.13 ± 0.02  -1.55 ± 0.02
- trifluoromethoxy  2.27 ± 0.02  -1.57 ± 0.02
- chloro  2.27 ± 0.01  -1.62 ± 0.01